Lowest calculated barriers found (electronic energies, gas phase; reactants and products apart; closed-shell steps only)

reaction, barrier, reaction energy (kcal/mol)
COC1(S)C(C)=NN1C>>CN/N=C(/C)C(=S)OC  23 ± 1  -25 ± 1
COC1(S)C(C)=NN1C>>CC1=NN(C)C1=S.CO  40 ± 1  10 ± 1
COC1(S)C(C)=NN1C>>C/N=C(/S)OC.CC#N  52 ± 1  -29 ± 1
C=C=CC#CF.OCCl>>C=C(CC#CF)OCCl  51 ± 1  -30 ± 1
C=C=CC#CF.OCCl>>C=C=C/C(CO)=C(\F)Cl  53 ± 1  -53 ± 1
COC(=N)OC>>CNC(=O)OC  61 ± 1  -24 ± 1
COC(=N)OC>>CO.COC#N  71 ± 1  29 ± 1
COC(=N)OC>>COC1(N)CO1  74 ± 1  20 ± 1
COC(=N)OC>>C=O.COC=N  104 ± 1  21 ± 1
CO[C@@]12OC=CN[C@H]1P2>>C1=COC2=PC2N1.CO  43 ± 1  2 ± 1
CO[C@@]12OC=CN[C@H]1P2>>CC(=O)O/C=C\NC=P  61 ± 2  -61 ± 1
CC(F)(Cl)OC=C=O>>C=C(F)OC=C=O.Cl  46 ± 1  27 ± 1
CC(F)(Cl)OC=C=O>>O=C[C@@H]1C[C@](F)(Cl)O1  62 ± 2  -6 ± 1
CC(F)(Cl)OC=C=O>>C=C(Cl)OC=C=O.F  62 ± 1  25 ± 1
CC(F)(Cl)OC=C=O>>C=C(F)Cl.O=CC=O  62 ± 1  16 ± 1
CC(F)(Cl)OC=C=O>>OC1=COC(F)(Cl)C1  78 ± 1  -13 ± 1
C=N/C=C/BC.CC1(Br)CN1N>>CB/C=C/NCNN1CC1(C)Br  29 ± 1  -26 ± 1
C=N/C=C/BC.CC1(Br)CN1N>>CBC/C=N/C[C@@H]1N(N)[C@]1(C)Br  74 ± 1  -23 ± 1
C#CSNC.OCC(S)CO>>C=C(SNC)SC(CO)CO  49 ± 2  -36 ± 1
C#CSNC.OCC(S)CO>>CNS/C=C/OCC(S)CO  50 ± 1  -30 ± 1
C#CSNC.OCC(S)CO>>C=C(OCC(S)CO)SNC  55 ± 1  -31 ± 1
C=N/C=C(/CCS)OC>>C=NCC(=C)OC.C=S  46 ± 1  31 ± 1
C=N/C=C(/CCS)OC>>C=C/C(=C/N=C)OC.S  76 ± 1  19 ± 1
C=N/C=C(/CCS)OC>>C/N=C/C(=C/CS)OC  83 ± 1  0 ± 1
C=N/C=C(/CCS)OC>>C/N=C/[C@@]1(OC)C[C@H]1S  85 ± 1  11 ± 1
CCC(Br)CB(C)N=O>>C=CCC.CB(Br)N=O  22 ± 2  18 ± 2
CCC(Br)CB(C)N=O>>CCC(Br)CN1OB1C  35 ± 2  -26 ± 2
CCC(Br)CB(C)N=O>>CCC(Br)CB1ON1C  39 ± 2  -21 ± 2
CCC(Br)CB(C)N=O>>Br.C/C=C/CB(C)N=O  50 ± 2  21 ± 2
CCC(Br)CB(C)N=O>>CB1C[C@@H](Br)[C@H](C)ON1  60 ± 2  -38 ± 2
C=CC(N)COC>>C=C/C=C/OC.N  73 ± 1  8 ± 1
C=CC(N)COC>>C=[C-]C([NH3+])COC  76 ± 1  75 ± 1
C=CC(N)COC>>C=O.CC/C=C/N  86 ± 1  6 ± 1
C=CC(N)COC>>C=CC(CN)OC  89 ± 1  0 ± 1
C=CC(N)COC>>C[C@@H]1COC[C@H]1N  94 ± 1  -19 ± 1
OC[B-]1=CC[O+]=C1>>C=CB(C=O)CO  23 ± 1  -4 ± 1
OC[B-]1=CC[O+]=C1>>OC[B-]1=C[O+]=CC1  29 ± 1  12 ± 1
OC[B-]1=CC[O+]=C1>>OC[b-]1cc[oH+]c1  59 ± 1  36 ± 1
OC[B-]1=CC[O+]=C1>>C=CB1CO1.C=O  73 ± 1  -1 ± 1
OC[B-]1=CC[O+]=C1>>C=CB(O)CC=O  89 ± 1  -65 ± 1
C=C[C@@H](O)C[C@H](N)CC>>C=CC=O.CCC(C)N  94 ± 1  14 ± 1
C=C[C@@H](O)C[C@H](N)CC>>C=CC(C)O.CCC=N  107 ± 1  20 ± 1